Easiest computed reactions found for CC(=O)OC(=O)CCCl, by partner (gas phase, no zero-point energy; reactants and products apart; from a machine-learned potential, ±4 kJ/mol)

barrier and reaction energy in kJ/mol
nitric acid → CC(=O)O[N+](=O)[O-].O=C(O)CCCl   56   -15
silane → CC(=O)O[SiH3].O=CCCCl   129   -104
furan → C[C@@]1(OC(=O)CCCl)O[C@@H]2C=C[C@H]1O2   139   35
hydrogen sulfide → CC(=O)O.O=C(S)CCCl   101   -22
1,3-butadiene → C=C=CCC(C)(O)OC(=O)CCCl   208   6
acetic acid → CC(=O)OC(O)(CCCl)OC(C)=O   65   -23